Calculated reaction path (gas phase, electronic energies; from a machine-learned potential, ±0.6 kcal/mol)

C=CC(CF)OC#N → O=C=NC/C=C/CF ([3,3] sigmatropic shift)

14
reactant, positions in Å
C -0.289 -2.015 -0.162
C -0.334 -0.756 -0.589
C 0.058 0.390 0.273
O 1.275 1.031 -0.247
C 2.321 0.274 -0.201
N 3.277 -0.383 -0.161
C -0.941 1.528 0.274
F -2.119 1.068 0.819
H -0.571 -2.837 -0.803
H 0.029 -2.253 0.845
H -0.646 -0.517 -1.599
H 0.261 0.059 1.291
H -1.134 1.867 -0.743
H -0.575 2.357 0.877

14
transition state, 18.1 kcal/mol above the reactant
C 0.392 -1.856 -0.205
C -0.374 -0.754 -0.480
C -0.398 0.294 0.438
O 1.434 1.057 0.194
C 2.097 0.077 -0.132
N 2.521 -0.985 -0.446
C -1.135 1.569 0.175
F -2.406 1.445 0.719
H 0.569 -2.621 -0.944
H 0.692 -2.077 0.809
H -0.719 -0.572 -1.490
H -0.189 0.073 1.477
H -1.235 1.752 -0.892
H -0.638 2.409 0.653

14
product, -25.7 kcal/mol relative to the reactant
C 1.005 -1.369 -0.149
C -0.104 -0.403 -0.424
C -0.871 0.127 0.528
O 3.482 1.195 -0.325
C 2.844 0.217 -0.401
N 2.296 -0.845 -0.558
C -1.952 1.110 0.245
F -3.166 0.621 0.718
H 0.850 -2.291 -0.703
H 1.036 -1.619 0.911
H -0.260 -0.128 -1.462
H -0.721 -0.146 1.566
H -2.054 1.286 -0.825
H -1.772 2.057 0.754

Changing bonds at start, saddle and product (Å; atoms numbered as listed): C3-O4 1.47, 2.00, 4.56; C1-N6 3.92, 2.31, 1.45


CC[C@]1(Br)N[C@]1(C)Br → Br.CCC1=NC1(C)Br (loss of hydrogen bromide)

17
reactant, positions in Å
C -1.581 0.408 -1.994
C -1.320 0.566 -0.504
C 0.087 0.194 -0.123
Br 1.376 1.450 -0.843
N 0.426 -1.220 -0.149
C 0.479 -0.516 1.119
C 1.777 -0.308 1.843
Br -0.911 -1.013 2.375
H -2.626 0.619 -2.216
H -0.966 1.087 -2.582
H -1.365 -0.612 -2.305
H -1.508 1.588 -0.173
H -1.982 -0.091 0.058
H 1.360 -1.407 -0.496
H 2.048 -1.225 2.364
H 2.566 -0.046 1.140
H 1.678 0.489 2.575

17
transition state, 37.9 kcal/mol above the reactant
C -1.557 0.461 -1.905
C -1.285 -0.390 -0.676
C 0.080 -0.280 -0.164
Br -0.172 2.563 0.598
N 1.253 0.151 -0.441
C 1.154 -0.742 0.721
C 1.338 -0.252 2.123
Br 1.875 -2.505 0.408
H -1.452 1.513 -1.648
H -0.863 0.216 -2.708
H -2.568 0.273 -2.258
H -1.420 -1.461 -0.875
H -1.948 -0.146 0.154
H 1.562 1.111 -0.623
H 0.930 0.756 2.201
H 0.822 -0.924 2.806
H 2.397 -0.255 2.370

17
product, 14.3 kcal/mol relative to the reactant
C -1.617 0.630 -1.595
C -1.297 -0.554 -0.693
C 0.010 -0.404 -0.029
Br 1.446 3.365 -1.559
N 1.009 0.373 -0.006
C 1.054 -0.861 0.839
C 1.075 -0.747 2.333
Br 2.204 -2.283 0.191
H -1.649 1.556 -1.023
H -0.858 0.745 -2.365
H -2.582 0.487 -2.076
H -1.264 -1.490 -1.255
H -2.055 -0.694 0.081
H 1.431 2.108 -0.870
H 0.436 0.080 2.637
H 0.717 -1.665 2.794
H 2.088 -0.557 2.681

Changing bonds at start, saddle and product (Å; atoms numbered as listed): C3-Br4 1.94, 2.95, 4.31; N5-H14 1.01, 1.03, 1.98; Br4-H14 2.88, 2.57, 1.43